Reactions found by calculation (gas phase, no zero-point energy; reactants and products apart; machine-learned potential)

reactant: CCO[C:1](N)([OH:2])[F:3]
product: CCO[C:1](N)=[O:2].[FH:3]
bonds: broken C1–F3, O2–H4; formed F3–H4
reaction energy: -8 ± 1 kcal/mol
barrier: 20 ± 1 kcal/mol

reactant: CCO[C:1](O)([NH2:2])[F:3]
product: CCO[C:1](O)=[NH:2].[FH:3]
bonds: broken C1–F3, N2–H4; formed F3–H4
reaction energy: +10 ± 1 kcal/mol
barrier: 37 ± 1 kcal/mol

reactant: CCO[C:1](F)([NH2:2])[OH:3]
product: CCO[C:1](F)=[O:3].[NH3:2]
bonds: broken C1–N2, O3–H4; formed N2–H4
reaction energy: +1 ± 1 kcal/mol
barrier: 39 ± 1 kcal/mol

reactant: CC[O:1][C:2](N)(F)[OH:3]
product: CC[OH:1].N[C:2](F)=[O:3]
bonds: broken O1–C2, O3–H4; formed O1–H4
reaction energy: +1 ± 1 kcal/mol
barrier: 40 ± 1 kcal/mol

reactant: CCO[C:1](F)([NH2:2])[OH:3]
product: CCO[C:1](F)=[NH:2].[OH2:3]
bonds: broken C1–O3, N2–H4; formed O3–H4
reaction energy: +14 ± 1 kcal/mol
barrier: 61 ± 1 kcal/mol


reactant: CC(O)=[C:1]=[S:2].F/[C:3](Br)=C/C=[S:4]
product: C/C(O)=[C:1]1\[S:2][C:3](F)(Br)C=C[S:4]1
bonds: formed C1–S4, S2–C3
reaction energy: -54 ± 1 kcal/mol
barrier: 9 ± 1 kcal/mol

reactant: CC(O)=[C:1]=[S:2].F/[C:3](Br)=C/C=[S:4]
product: C/C(O)=[C:1]1/[S:2][S:4]C=C[C:3]1(F)Br
bonds: formed C1–C3, S2–S4
reaction energy: -58 ± 1 kcal/mol
barrier: 15 ± 1 kcal/mol

reactant: CC(O)=[C:1]=S.F/[C:2](Br)=C/C=S
product: CC(=[OH+])[C:1](=S)[C:2](F)(Br)/C=C/[S-]
bonds: formed C1–C2
reaction energy: -7 ± 2 kcal/mol
barrier: 26 ± 2 kcal/mol


reactant: C=N/C=N/[O:1][C:2](C)(C#N)[OH:3]
product: C=N/C=N/[OH:1].C[C:2](C#N)=[O:3]
bonds: broken O1–C2, O3–H4; formed O1–H4
reaction energy: +15 ± 1 kcal/mol
barrier: 51 ± 1 kcal/mol

reactant: C=N/[CH:1]=N/[O:2][C:3](C)(O)C#[N:4]
product: C=N[CH:1](N=[O:2])[N:4]=C=[C:3](C)O
bonds: broken O2–C3; formed C1–N4
reaction energy: +48 ± 1 kcal/mol
barrier: 59 ± 1 kcal/mol

reactant: C=N/[CH:1]=N/[O:2][C:3](C)(C#N)[OH:4]
product: C=N[CH2:1]N=[O:2].C[C:3](C#N)=[O:4]
bonds: broken O2–C3, O4–H5; formed C1–H5
reaction energy: +34 ± 1 kcal/mol
barrier: 59 ± 1 kcal/mol

reactant: C=N/[CH:1]=[N:2]/[O:3]C(C)(O)C#N
product: C=N[C:1]#[N:2].CC(O)(C#N)[OH:3]
bonds: broken C1–H4, N2–O3; formed O3–H4
reaction energy: -20 ± 1 kcal/mol
barrier: 65 ± 1 kcal/mol

reactant: C=N/[CH:1]=N/[O:2][C:3](O)(C#N)[CH3:4]
product: C=N[CH2:1]N=[O:2].N#C[C:3](O)=[CH2:4]
bonds: broken O2–C3, C4–H5; formed C1–H5
reaction energy: +42 ± 1 kcal/mol
barrier: 67 ± 1 kcal/mol


reactant: CCC(=[C:1]=O)[N:2]1[NH:3][S:4]1
product: CCC1=[N:2][NH+:3]([S-:4])[C:1]1=O
bonds: broken N2–S4; formed C1–N3
reaction energy: -11 ± 1 kcal/mol
barrier: 8 ± 1 kcal/mol

reactant: CC[C:1](=C=[O:2])[N:3]1S[NH:4]1
product: CC[C:1]#C[OH:2].S1[N:3]=[N:4]1
bonds: broken C1–N3, N4–H5; formed O2–H5
reaction energy: +25 ± 1 kcal/mol
barrier: 45 ± 1 kcal/mol


reactant: C=[C:1]=N/N=[C:2](/C)C=N
product: C=[C:1]1N=N[C:2]1(C)C=N
bonds: formed C1–C2
reaction energy: +3 ± 1 kcal/mol
barrier: 47 ± 1 kcal/mol


reactant: CC[C@]1(C)C[S:1][C@@:2]1(C)[OH:3]
product: CCC(C)(C[SH:1])[C:2](C)=[O:3]
bonds: broken S1–C2, O3–H4; formed S1–H4
reaction energy: -6 ± 1 kcal/mol
barrier: 40 ± 1 kcal/mol

reactant: CC[C@:1]1(C)[CH2:2][S:3][C@@:4]1(C)O
product: CC/[C:1](C)=[C:4](\C)O.[CH2:2]=[S:3]
bonds: broken C1–C2, S3–C4
reaction energy: +32 ± 1 kcal/mol
barrier: 49 ± 1 kcal/mol

reactant: CC[C@:1]1(C)[CH2:2][S:3][C@@:4]1(C)O
product: CC[C:1](C)=[CH2:2].C[C:4](O)=[S:3]
bonds: broken C1–C4, C2–S3
reaction energy: +13 ± 1 kcal/mol
barrier: 62 ± 1 kcal/mol

reactant: CC[C@:1]1(C)CS[C@@:2]1(C)[OH:3]
product: CC[CH:1](C)CS[C:2](C)=[O:3]
bonds: broken C1–C2, O3–H4; formed C1–H4
reaction energy: -13 ± 1 kcal/mol
barrier: 81 ± 1 kcal/mol